Lowest calculated barriers found (gas phase, electronic energies; closed-shell steps only; machine-learned potential, ±0.03 eV)

Reactant: CC1(C=O)COC(=O)C=CN1
Product: C/C(C=O)=C\OC(=O)CC=N
Barrier: 2.87 eV
Reaction energy: 0.42 eV

Reactant: CC1(C=O)COC(=O)C=CN1
Product: C=C(C=O)COC(=O)CC=N
Barrier: 2.93 eV
Reaction energy: 0.56 eV

Reactant: CC1(C=O)COC(=O)C=CN1
Product: CC(C=O)(CO)/N=C/C=C=O
Barrier: 2.96 eV
Reaction energy: 1.17 eV

Reactant: CC1(C=O)COC(=O)C=CN1
Product: CC(C=O)(C=O)NCC=C=O
Barrier: 3.03 eV
Reaction energy: 1.37 eV

Reactant: CC1(C=O)COC(=O)C=CN1
Product: C[C@]12[CH-][OH+][C@H](C=N1)C(=O)OC2
Barrier: 4.39 eV
Reaction energy: 3.92 eV

Reactant: CC1(C=O)COC(=O)C=CN1
Product: COC(=O)/C=C\N=C(\C)C=O
Barrier: 4.67 eV
Reaction energy: 0.69 eV